Calculated reaction path (gas phase, electronic energies; ±0.7 kcal/mol)

Bn1c(C)c(Cl)o[nH]n1C → BN(/C(C)=C(\[O-])Cl)[N+](C)=N (ring opening)

Start (Å)
B -0.64 -1.53 0.81
N -0.18 -0.33 0.25
C 1.10 0.25 0.49
C 1.94 -0.35 1.57
C 1.48 1.30 -0.24
Cl 2.93 2.18 -0.00
O 0.79 1.82 -1.29
N -0.14 0.81 -1.72
N -0.97 0.55 -0.55
C -2.19 -0.07 -1.05
H -1.73 -1.92 0.57
H 0.09 -2.12 1.53
H 2.20 -1.38 1.33
H 1.40 -0.36 2.52
H 2.85 0.22 1.68
H -0.74 1.37 -2.32
H -2.66 0.65 -1.72
H -2.86 -0.25 -0.23
H -2.00 -1.01 -1.59

Saddle point (Å), 7.8 kcal/mol above the start
B -0.26 -1.86 0.21
N -0.04 -0.49 0.07
C 1.13 0.19 0.51
C 1.58 0.06 1.92
C 1.61 1.00 -0.43
Cl 2.94 2.07 -0.25
O 1.09 1.00 -1.69
N -0.36 0.94 -1.77
N -0.93 0.48 -0.48
C -2.22 -0.09 -0.86
H -1.26 -2.37 -0.17
H 0.60 -2.47 0.76
H 1.82 -0.98 2.14
H 0.78 0.37 2.60
H 2.46 0.67 2.10
H -0.61 1.93 -1.75
H -2.80 0.72 -1.30
H -2.72 -0.44 0.03
H -2.13 -0.89 -1.59

Product (Å), -15.4 kcal/mol from the start
B -0.35 -1.70 0.56
N -0.12 -0.39 0.08
C 1.05 0.37 0.38
C 1.52 0.39 1.80
C 1.71 0.83 -0.76
Cl 3.25 1.71 -0.44
O 1.31 0.75 -1.91
N -0.99 1.47 -0.99
N -1.10 0.28 -0.66
C -2.20 -0.49 -1.27
H -1.37 -2.25 0.34
H 0.52 -2.19 1.19
H 2.02 -0.54 2.09
H 0.67 0.53 2.48
H 2.21 1.20 1.95
H -0.14 1.82 -0.51
H -2.72 0.21 -1.91
H -2.85 -0.88 -0.50
H -1.76 -1.30 -1.86

Changing bonds at start, saddle and product (Å; atoms numbered as listed): O7–N8 1.44, 1.45, 2.58


C/C=C1\CO[SiH2]NC1OC → C=O.CCC1=CN[SiH2]OC1 (loss of formaldehyde)

Start (Å)
C 1.97 0.51 -2.14
C 1.33 -0.27 -1.04
C 0.22 0.04 -0.36
C -0.62 1.27 -0.56
O -1.92 0.91 -1.03
Si -2.80 -0.17 -0.18
N -1.65 -1.28 0.47
C -0.29 -0.89 0.71
O -0.23 -0.27 2.00
C 1.10 -0.12 2.47
H 2.99 0.79 -1.87
H 2.04 -0.10 -3.04
H 1.43 1.42 -2.40
H 1.82 -1.20 -0.78
H -0.19 1.94 -1.30
H -0.70 1.81 0.39
H -3.60 0.49 0.87
H -3.72 -0.85 -1.10
H -1.96 -1.97 1.13
H 0.35 -1.79 0.75
H 1.68 0.55 1.84
H 1.61 -1.09 2.51
H 1.03 0.29 3.47

Saddle point (Å), 43.5 kcal/mol above the start
C 2.23 1.00 -1.11
C 1.47 -0.14 -0.48
C 0.08 -0.26 -0.58
C -0.75 0.95 -0.91
O -2.10 0.63 -1.22
Si -2.97 -0.34 -0.24
N -1.83 -1.57 0.20
C -0.49 -1.33 0.11
O -0.11 -0.48 1.97
C 1.07 0.03 2.12
H 3.26 1.02 -0.75
H 2.26 0.88 -2.20
H 1.78 1.96 -0.89
H 2.02 -1.07 -0.40
H -0.35 1.46 -1.78
H -0.72 1.66 -0.07
H -3.50 0.37 0.94
H -4.08 -0.91 -1.01
H -2.07 -2.33 0.81
H 0.16 -2.16 0.35
H 1.57 0.14 0.93
H 1.84 -0.60 2.59
H 1.13 1.08 2.42

Product (Å), 7.7 kcal/mol from the start
C 2.37 0.41 -1.70
C 1.78 0.19 -0.31
C 0.28 0.04 -0.30
C -0.51 1.30 -0.53
O -1.85 1.08 -0.95
Si -2.77 -0.07 -0.25
N -1.67 -1.39 -0.06
C -0.30 -1.15 -0.09
O -0.98 -0.98 3.19
C 0.02 -0.40 2.83
H 3.46 0.52 -1.65
H 2.15 -0.43 -2.35
H 1.97 1.31 -2.17
H 2.22 -0.71 0.13
H -0.04 1.90 -1.31
H -0.52 1.91 0.38
H -3.31 0.39 1.05
H -3.88 -0.40 -1.15
H -1.93 -2.28 0.32
H 0.33 -2.02 0.07
H 2.07 1.02 0.34
H 0.97 -0.92 2.69
H 0.02 0.68 2.63

Bond lengths, start to saddle to product (Å; atoms in order): C8–O9 1.43, 2.08, 3.36; C10–H21 1.09, 1.29, 3.53; C2–H21 3.02, 1.44, 1.10


C=[O+][O-] → C1OO1 (ring closure (ring of 3))

Start (Å)
C 0.43 0.22 0.07
O -0.48 -0.24 -0.68
O -1.66 -0.54 -0.12
H 0.22 0.35 1.12
H 1.36 0.44 -0.43

Saddle point (Å), 20.4 kcal/mol above the start
C 0.38 0.13 0.04
O -0.35 -0.58 -0.72
O -1.58 -0.12 -0.05
H 0.22 0.10 1.11
H 1.19 0.70 -0.42

Product (Å), -25.6 kcal/mol from the start
C 0.15 0.14 0.12
O -0.29 -0.87 -0.73
O -1.18 0.26 -0.24
H 0.35 -0.15 1.14
H 0.83 0.86 -0.33

Bond lengths, start to saddle to product (Å; atoms in order): C1–O3 2.24, 1.97, 1.38